Isomers, calculated energies in eV (gas phase, electronic energies; best shapes found; from a machine-learned potential, ±0.03 eV)

C=CC(Br)CCP(C)C  0.00
C=CC1CCP1(C)(C)Br  0.04
CP(C)CC/C=C\CBr  0.06